Isomers, calculated energies in kcal/mol (gas phase, electronic energies; best shapes found)

isomer,energy
CSCC1(O)OC(=O)CC1=O,0.0
CSCC(=O)C(=O)CC(=O)O,2.2 ± 0.8
CS/C=C(\O)C(=O)CC(=O)O,2.9 ± 0.8
CSCC(=O)C(=O)C=C(O)O,5.0 ± 0.8
CSCC(=O)/C(O)=C\C(=O)O,7.6 ± 0.8
CSCC1(O)OC(O)=CC1=O,9.6 ± 0.8
C/[S+]=C\C([O-])=C(/O)CC(=O)O,38.4 ± 2.1

isomer,energy
CNCC1(C)CS1,0.0
CNCC1CSC1,6.0 ± 0.5
C=C(CS)CNC,7.0 ± 0.5
CN1CC1(C)CS,14.7 ± 0.5

isomer,energy
CC(=O)CC(=O)C(=O)CC(C)C,0.0
CC(C)CC(=O)C(=O)CCC=O,4.4 ± 0.5
CC(C)CC(=O)C(=O)/C=C\CO,17.4 ± 0.5
CC(C)CC(=O)C(=O)CC1CO1,29.1 ± 0.5

isomer,energy
C=NCC(C)(C#N)CBr,0.0
C/N=C\C(C)(C#N)CBr,5.1 ± 0.6
C=NCN=C=C(C)CBr,29.7 ± 0.6
[CH]NCC(C)(C#N)CBr,37.4 ± 0.6